Calculated reactions, lowest barriers found (electronic energies, gas phase; reactants and products apart; closed-shell steps only)

CC[Si](C)(C)ONC
→ CCO[Si](C)(C)NC: activation energy 227 ± 9 kJ/mol; reaction energy -200 ± 2 kJ/mol
→ CC[Si](C)(NC)OC: activation energy 237 ± 9 kJ/mol; reaction energy -179 ± 2 kJ/mol
→ C=N.CC[Si](C)(C)O: activation energy 246 ± 2 kJ/mol; reaction energy -89 ± 2 kJ/mol
→ C.CC[Si]1(C)ON1C: activation energy 309 ± 2 kJ/mol; reaction energy 110 ± 2 kJ/mol
→ CC[Si](C)(C)C.N=O: activation energy 334 ± 2 kJ/mol; reaction energy 210 ± 2 kJ/mol
→ CC[SiH](C)C.CN=O: activation energy 336 ± 2 kJ/mol; reaction energy 239 ± 2 kJ/mol

---

CCC(=S)CCl
→ CCC1(Cl)CS1: activation energy 212 ± 2 kJ/mol; reaction energy 0 ± 2 kJ/mol
→ CC/C(S)=C\Cl: activation energy 229 ± 2 kJ/mol; reaction energy 10 ± 2 kJ/mol
→ C=C(CC)SCl: activation energy 234 ± 9 kJ/mol; reaction energy 20 ± 2 kJ/mol
→ C/C=C(/S)CCl: activation energy 240 ± 2 kJ/mol; reaction energy 8 ± 2 kJ/mol
→ SC1(CCl)CC1: activation energy 302 ± 9 kJ/mol; reaction energy 35 ± 2 kJ/mol

---

CO/N=C(/C)N.N#CCSC=O
→ CON(C(C)=N)C(O)SCC#N: activation energy 150 ± 4 kJ/mol; reaction energy 11 ± 4 kJ/mol
→ C=C(N)N(OC)C(=N)CSC=O: activation energy 162 ± 4 kJ/mol; reaction energy 39 ± 4 kJ/mol
→ CO/N=C(/C)NC(O)SCC#N: activation energy 179 ± 4 kJ/mol; reaction energy -15 ± 4 kJ/mol
→ CON(C(C)=N)C(=N)CSC=O: activation energy 180 ± 4 kJ/mol; reaction energy 21 ± 4 kJ/mol
→ CO/N=C(/C)NC(=N)CSC=O: activation energy 252 ± 4 kJ/mol; reaction energy -24 ± 4 kJ/mol

---

C/N=C(\O)OCCN
→ CN=C=O.NCCO: activation energy 188 ± 2 kJ/mol; reaction energy 15 ± 2 kJ/mol
→ C=CN.CNC(=O)O: activation energy 200 ± 2 kJ/mol; reaction energy -44 ± 2 kJ/mol
→ C=NC(=O)OCCN.[H][H]: activation energy 239 ± 2 kJ/mol; reaction energy 103 ± 2 kJ/mol
→ C/N=C1\NCCO1.O: activation energy 244 ± 2 kJ/mol; reaction energy 16 ± 2 kJ/mol
→ CN[C]O.NCC=O: activation energy 402 ± 2 kJ/mol; reaction energy 169 ± 2 kJ/mol

---

C[C@](N)(F)P[C@H](N)O
→ C/C(N)=P/C(N)O.F: activation energy 151 ± 2 kJ/mol; reaction energy 39 ± 2 kJ/mol
→ CC(=N)PC(N)O.F: activation energy 156 ± 2 kJ/mol; reaction energy 46 ± 2 kJ/mol
→ CC(N)(F)PC=O.N: activation energy 179 ± 2 kJ/mol; reaction energy 51 ± 2 kJ/mol
→ C/C(N)=P\C(N)O.F: activation energy 181 ± 2 kJ/mol; reaction energy 62 ± 2 kJ/mol
→ CC(N)(F)/P=C/N.O: activation energy 207 ± 2 kJ/mol; reaction energy 41 ± 2 kJ/mol
→ CC(N)(F)PC=N.O: activation energy 211 ± 2 kJ/mol; reaction energy 58 ± 2 kJ/mol
→ C.N=C(F)PC(N)O: activation energy 386 ± 9 kJ/mol; reaction energy 78 ± 2 kJ/mol

---

CC1(SCN)CCC1
→ C=N.CC1(S)CCC1: activation energy 225 ± 2 kJ/mol; reaction energy 92 ± 2 kJ/mol
→ C=N.CCCC(C)=S: activation energy 275 ± 2 kJ/mol; reaction energy 58 ± 2 kJ/mol
→ C=C1CCC1.NCS: activation energy 301 ± 9 kJ/mol; reaction energy 110 ± 2 kJ/mol
→ CC1([NH2+]C[S-])CCC1: activation energy 304 ± 2 kJ/mol; reaction energy 96 ± 2 kJ/mol
→ CCC/C(C)=[S+]/[CH-]N: activation energy 323 ± 3 kJ/mol; reaction energy 135 ± 2 kJ/mol
→ C[C@H]1CC[C@H]1SCN: activation energy 388 ± 2 kJ/mol; reaction energy 9 ± 2 kJ/mol